Computed reactions and their energies (gas phase, no zero-point energy; reactants and products apart)

product, reaction energy (kJ/mol)

From N=C=NCC(N)=O.S
N=C(S)NCC(N)=O	-95 ± 2  (addition)

From C=C(C)C(N)/C=C(\N)Cl
C=C(C)C(N)C=C=N.Cl	+105 ± 3  (loss of hydrogen chloride)
CC(C)/C(N)=C\C(=N)Cl	-58 ± 3

From C[Si](C)(C)CN=C=N.F
C[Si](C)(C)C/N=C(/N)F	-74 ± 3  (addition)
C.C[Si](C)(F)CN=C=N	-154 ± 3
CN=C=N.C[Si](C)(C)F	-157 ± 3

From C=CC=C.O=C1C=C(CCO)C(=O)N1
C=C[C@H](C)[C@@H]1C(=O)NC(=O)/C1=C\CO	-94 ± 4  (addition)
C=C[C@H]1COC2=C[C@]1(CCO)C(=O)N2	+238 ± 4  ([4+2] cycloaddition)
C=C[C@H]1COC2=C(CCO)[C@H]1C(=O)N2	+237 ± 4  ([4+2] cycloaddition)

From Br.CC(C)(C)CN=C=N
CC(C)(C)C/N=C(/N)Br	-86 ± 3  (addition)
CC(C)(C)CNC(=N)Br	-86 ± 3  (addition)
Br.CC=C(C)C.N#CN	+59 ± 3
CC(C)(C)CBr.N=C=N	-13 ± 3

From C=CC=C.O=C1C=C(Oc2ccccc2)C(=O)N1
O=C1C=C(OC2=CC=C[C@H]3CC=CC[C@@H]23)C(=O)N1	-38 ± 5  ([4+2] cycloaddition)

From C=C1COCC1CC=O
O[C@H]1CC2=COC[C@H]2C1	-21 ± 2
C=C1C=COC1.C=CO	+100 ± 2
OC1CC2=C(COC2)C1	-20 ± 2
C[C@]12COC[C@H]1C=CO2	-37 ± 2
O=C1C[C@H]2COC[C@@H]2C1	-62 ± 2
C=C1COCC1/C=C/O	+31 ± 2  ([1,3] hydrogen shift)
C=C(C)C(C=O)CC=O	-18 ± 2

From CBC.O=C1C=C(CCO)C(=O)N1
CB(C)[C@H]1C(=O)NC(=O)[C@@H]1CCO	-147 ± 4  (addition)